Lowest calculated barriers found (electronic energies, gas phase; reactants and products apart; closed-shell steps only; machine-learned potential)

# C=C(C#N)CS.CNCPNC
* CNPCNCCC(=C=N)CS, Ea = 307 ± 9 kJ/mol, ΔE -2 ± 4 kJ/mol  (addition)
* C=C(CS)C(=N)P(CNC)NC, Ea = 310 ± 4 kJ/mol, ΔE -68 ± 4 kJ/mol  (addition)

* * *

# CC1N=C1NSS
* CC1N/C1=[NH+]\S[S-], Ea = 71 ± 2 kJ/mol, ΔE 58 ± 2 kJ/mol  ([1,5] hydrogen shift)
* CC1N=C1N=S.S, Ea = 253 ± 2 kJ/mol, ΔE 203 ± 9 kJ/mol  (loss of hydrogen sulfide)